[1,6] hydrogen shift, calculated reaction energy and barrier (gas phase, electronic energies; closed-shell steps only; ±0.03 eV)

reaction energy, barrier in eV
C/C(O)=[O+]/C[N+](=O)[O-] → CC(=O)OC[N+](=O)O: 0.02, 0.05
C=C(/N=C\NC)C(C)=S → C=[NH+]/C=N\C(C)=C(/C)[S-]: 1.17, 1.42
C/C(O)=[O+]/C[N+](=O)[O-] → C=C(O)OC[N+](=O)O: 1.29, 1.50
CC/C(C=N)=N/CS → CC/C(C=[NH2+])=N/C[S-]: 1.25, 1.54
CC1=NSC(=O)C(C)(C)C1 → CC1=CC(C)(C)C(O)=S=N1: 1.69, 3.62